Computed reactant, transition state and product (gas phase, no zero-point energy; from a machine-learned potential, ±0.6 kcal/mol)

CC1(C)CCCN1C=N → C=C(C)CCC/N=C/N

23
reactant, positions in Å
C 0.60 1.41 -0.93
C 0.32 -0.02 -0.48
C 1.49 -0.94 -0.82
C -0.97 -0.55 -1.15
C -2.09 -0.15 -0.20
C -1.45 -0.41 1.16
N -0.05 -0.07 0.94
C 0.76 0.25 1.99
N 1.98 0.62 2.03
H -0.29 2.03 -0.81
H 0.89 1.43 -1.98
H 1.40 1.86 -0.34
H 2.45 -0.53 -0.50
H 1.53 -1.09 -1.90
H 1.36 -1.91 -0.34
H -0.92 -1.63 -1.22
H -1.08 -0.15 -2.16
H -2.33 0.91 -0.30
H -3.00 -0.72 -0.35
H -1.88 0.20 1.96
H -1.57 -1.46 1.44
H 0.23 0.18 2.95
H 2.39 0.65 1.10

23
transition state, 52.6 kcal/mol above the reactant
C 0.41 1.33 -1.42
C 0.38 -0.06 -0.86
C 1.59 -0.77 -0.79
C -0.94 -0.79 -0.89
C -2.02 -0.06 -0.10
C -1.49 0.15 1.32
N -0.09 0.54 1.21
C 0.76 -0.19 1.89
N 2.08 -0.08 1.72
H -0.41 1.95 -1.06
H 0.36 1.27 -2.51
H 1.35 1.82 -1.16
H 2.03 -0.58 0.46
H 2.43 -0.34 -1.34
H 1.54 -1.85 -0.81
H -0.80 -1.79 -0.49
H -1.24 -0.89 -1.93
H -2.23 0.91 -0.56
H -2.95 -0.62 -0.09
H -2.05 0.93 1.83
H -1.60 -0.78 1.89
H 0.41 -1.05 2.46
H 2.26 0.86 1.34

23
product, 10.9 kcal/mol relative to the reactant
C 0.60 1.01 -1.64
C 0.33 -0.42 -1.27
C 1.32 -1.30 -1.14
C -1.11 -0.82 -1.09
C -1.94 0.05 -0.14
C -1.49 0.01 1.32
N -0.30 0.82 1.53
C 0.75 0.20 1.88
N 1.93 0.84 2.14
H 0.34 1.67 -0.81
H -0.02 1.31 -2.49
H 1.64 1.16 -1.89
H 2.77 0.30 1.99
H 2.35 -1.02 -1.32
H 1.12 -2.33 -0.87
H -1.15 -1.86 -0.76
H -1.59 -0.78 -2.07
H -1.96 1.08 -0.47
H -2.97 -0.31 -0.18
H -2.29 0.43 1.94
H -1.34 -1.03 1.63
H 0.78 -0.88 2.03
H 1.98 1.79 1.80

Changing bonds at start, saddle and product (Å; atoms numbered as listed): C2–N7 1.47, 2.20, 3.12; C3–H13 1.09, 1.34, 3.80; N9–H13 2.82, 1.36, 1.00